Loss of carbon dioxide, calculated barrier and reaction energy (gas phase, electronic energies; products apart; closed-shell steps only; from a machine-learned potential, ±0.7 kcal/mol)

(barrier, reaction energy; kcal/mol)
C=C1C=CN=C1OC(=O)O | C=C1C=CNC1=O.O=C=O | 5.3 | -21.4
C=NC(C)(C)OC(=O)Cl | C=NC(C)(C)Cl.O=C=O | 22.8 | -16.7
O=C(O)CC1CCC(=O)N1 | CC1CCC(=O)N1.O=C=O | 78.4 | -4.1
O=C1CCC(C(=O)O)N1 | O=C1CCCN1.O=C=O | 78.7 | -5.1